Lowest calculated barriers found (gas phase, electronic energies; reactants and products apart; closed-shell steps only; machine-learned potential)

CCCC=C=C(C)O
- CCC/C=C\C(C)=O: Ea = 46.9 ± 0.3 kcal/mol, reaction energy -24.3 ± 0.3 kcal/mol
- C#CC(C)O.C=CC: Ea = 62.9 ± 0.4 kcal/mol, reaction energy 29.9 ± 0.3 kcal/mol
- CC#C/C=C/CC.O: Ea = 73.9 ± 0.3 kcal/mol, reaction energy 10.7 ± 0.3 kcal/mol
- C=C=C=CCCC.O: Ea = 82.2 ± 0.4 kcal/mol, reaction energy 23.8 ± 0.4 kcal/mol
- C#CC(C)=O.CCC: Ea = 83.5 ± 0.3 kcal/mol, reaction energy 15.5 ± 0.3 kcal/mol
- C.CCCC=C=C=O: Ea = 94.2 ± 0.3 kcal/mol, reaction energy 15.0 ± 0.3 kcal/mol

C#COC.SC=C1COC1
- C=C(OC)C1(C=S)COC1: Ea = 20.0 ± 0.7 kcal/mol, reaction energy -52.9 ± 0.7 kcal/mol
- CO[C]CSC=C1COC1: Ea = 31.9 ± 2.1 kcal/mol, reaction energy -4.2 ± 0.7 kcal/mol
- CO/C=C/C(S)C1=COC1: Ea = 35.9 ± 0.7 kcal/mol, reaction energy -46.2 ± 0.7 kcal/mol

C[C@@]12O[C@]1(C)S2
- CC(=O)C(C)=S: Ea = 2.0 ± 0.4 kcal/mol, reaction energy -49.1 ± 0.4 kcal/mol

COC(CBr)OC
- COCC(Br)OC: Ea = 54.3 ± 0.6 kcal/mol, reaction energy 3.1 ± 0.5 kcal/mol
- Br.C=C(OC)OC: Ea = 66.1 ± 0.5 kcal/mol, reaction energy 17.2 ± 0.5 kcal/mol
- CO.CO/C=C/Br: Ea = 69.0 ± 0.5 kcal/mol, reaction energy 22.7 ± 0.5 kcal/mol
- COC.O=CCBr: Ea = 77.1 ± 0.5 kcal/mol, reaction energy 13.7 ± 0.5 kcal/mol
- C.C=O.O=CCBr: Ea = 90.5 ± 0.5 kcal/mol, reaction energy 17.4 ± 0.5 kcal/mol
- C.COC(=O)CBr: Ea = 105.0 ± 0.6 kcal/mol, reaction energy -16.8 ± 0.5 kcal/mol

C/C=C\C(=O)C#CCC
- C=C/C=C(\O)C#CCC: Ea = 31.7 ± 0.4 kcal/mol, reaction energy 4.9 ± 0.4 kcal/mol
- C=CC1C(=O)/C1=C\CC: Ea = 55.8 ± 0.4 kcal/mol, reaction energy 20.6 ± 0.4 kcal/mol
- CC=C=C(O)C#CCC: Ea = 69.2 ± 0.4 kcal/mol, reaction energy 24.3 ± 0.4 kcal/mol
- C/C=C\C(O)=C=C1CC1: Ea = 75.3 ± 0.4 kcal/mol, reaction energy 28.6 ± 0.4 kcal/mol

NC1=C=C([O-])C=[NH+]1
- NC1=CC(=O)C=N1: Ea = 65.0 ± 2.1 kcal/mol, reaction energy -71.8 ± 2.1 kcal/mol